[3,3] sigmatropic shift, calculated reaction energy (gas phase, electronic energies; closed-shell steps only)

reaction energy in kcal/mol
- C=CCCC(=O)CCO → C=CCOC(=C)CCO: +22.0 ± 0.4
- C#COC(=S)OC=C=C → C#CCSC(=O)OC#C: -20.9 ± 0.6
- S=C1O[C@H]2C=C[C@@H]12 → O=C1S[C@@H]2C=C[C@H]12: -22.0 ± 0.5
- C=CCC(C(=O)S)C(C)(C)O → C=CCO/C(S)=C\C(C)(C)O: +29.3 ± 0.8
- C=CCOC(=C)C=C → C=CCCC(=O)C=C: -18.2 ± 0.3
- C=CCC(=O)C#N → C=CCN=C=C=O: +46.7 ± 0.5